Calculated reaction energies (electronic energies, gas phase; products apart; closed-shell steps only; from a machine-learned potential, ±3 kJ/mol)

Start: CCCC/C(N)=C(/C)O
* CCCC[C@@]1(N)O[C@@H]1C, reaction energy 27 kJ/mol
* CCCCC(N)C(C)=O, reaction energy -44 kJ/mol  ([1,3] hydrogen shift)
* C=C(N)C(C)=O.CCC, reaction energy 14 kJ/mol
* CCCCC(=N)C(C)O, reaction energy -23 kJ/mol  ([1,3] hydrogen shift)
* C=C=C(N)CCCC.O, reaction energy 113 kJ/mol  (loss of water)
* CC1=C(N)CCC1C.O, reaction energy -33 kJ/mol  (loss of water)

Start: C=C1CSC1(O)CC
* C=C(CS)C(=O)CC, reaction energy -35 kJ/mol
* CCC(=O)C1(C)CS1, reaction energy -55 kJ/mol
* C=C.CC1=C(O)SC1, reaction energy 121 kJ/mol  (loss of ethylene)

Start: C=C(CN)/C(F)=C(\O)S
* C/C(CN)=C(/F)C(=O)S, reaction energy -44 kJ/mol  ([1,5] hydrogen shift)
* NCC1=C(F)C(O)(S)C1, reaction energy 54 kJ/mol  (ring closure (ring of 4))
* C=C(CN)C(F)=C=S.O, reaction energy 116 kJ/mol  (loss of water)
* C=C(CN)C(F)=C=O.S, reaction energy 140 kJ/mol  (loss of hydrogen sulfide)